Isomers by computed energy, kcal/mol (electronic energies, gas phase; best shapes found; from a machine-learned potential)

| isomer | energy |
|---|---|
| CO[C@]1(O)CO[C@@H](C)C1 | 0.0 |
| C/C=C/C(O)(CO)OC | 6.2 ± 0.4 |
| CC[C@H]1OC[C@]1(O)OC | 18.1 ± 0.4 |

| isomer | energy |
|---|---|
| C[C@H]1[C@H]2CCC[C@@H]1[C@H](C)C2 | 0.0 |
| CC1=CCCCC1C(C)C | 9.8 ± 0.4 |
| CC/C=C\C(C)=C\C(C)C | 29.3 ± 0.4 |

| isomer | energy |
|---|---|
| C=CN(C)C(C)(F)Br | 0.0 |
| C=C(F)N(C)C(C)Br | 0.5 ± 0.6 |
| C=CN(C)C(F)CBr | 4.5 ± 0.6 |

| isomer | energy |
|---|---|
| N#CCOCC(=O)O | 0.0 |
| O=C1COCC=NO1 | 46.3 ± 0.6 |
| O=NC1COCC1=O | 59.0 ± 0.6 |
| O=CCO/C=C\N=O | 74.4 ± 0.6 |
| [O-]C1=COCC=[NH+]O1 | 94.4 ± 2.1 |

| isomer | energy |
|---|---|
| CC1=C(Cl)CCN1N | 0.0 |
| CC1=[N+]([NH-])CCC1Cl | 5.8 ± 0.6 |
| C/C(=N\N)C1(Cl)CC1 | 11.1 ± 0.6 |
| C=C1[C-](Cl)CC[NH+]1N | 54.1 ± 0.6 |

| isomer | energy |
|---|---|
| C#CC(NC(C)=O)OC | 0.0 |
| COC=C=CCC(=N)O | 6.4 ± 0.6 |
| C#CC(NC(=C)O)OC | 25.8 ± 0.6 |
| C=C(O)N1C(=C)C1OC | 30.1 ± 0.6 |